Calculated reaction path (gas phase, electronic energies; ±0.5 kcal/mol)

CCC(=O)C(CC)OC → C=O.CC/C=C(\O)CC (loss of formaldehyde)

23
reactant, positions in Å
C -2.49 -0.68 -1.28
C -1.04 -1.13 -1.42
C -0.25 -0.85 -0.16
O -0.46 -1.46 0.86
C 0.78 0.29 -0.23
C 1.61 0.43 1.03
C 2.64 -0.68 1.14
O 0.07 1.46 -0.61
C -0.76 1.99 0.41
H -2.93 -1.11 -0.38
H -2.55 0.41 -1.21
H -3.08 -0.99 -2.13
H -0.57 -0.63 -2.27
H -1.00 -2.21 -1.58
H 1.44 0.08 -1.08
H 0.96 0.42 1.90
H 2.10 1.41 0.99
H 2.16 -1.65 1.19
H 3.25 -0.55 2.04
H 3.32 -0.67 0.28
H -1.39 2.74 -0.07
H -1.39 1.22 0.86
H -0.17 2.47 1.19

23
transition state, 57.6 kcal/mol above the reactant
C -2.28 -0.32 -1.68
C -1.02 -1.14 -1.41
C -0.30 -0.68 -0.18
O -0.90 -0.76 0.97
C 0.83 0.14 -0.23
C 1.74 0.36 0.94
C 2.89 -0.65 0.92
O -0.28 1.70 -0.11
C -1.08 1.72 0.92
H -2.94 -0.34 -0.81
H -2.03 0.72 -1.88
H -2.83 -0.72 -2.53
H -0.35 -1.10 -2.26
H -1.30 -2.19 -1.26
H 1.25 0.33 -1.21
H 1.17 0.26 1.86
H 2.13 1.37 0.89
H 2.52 -1.67 0.99
H 3.57 -0.47 1.75
H 3.47 -0.56 -0.00
H -2.14 1.87 0.70
H -1.18 0.35 1.23
H -0.70 2.11 1.86

23
product, 14.8 kcal/mol relative to the reactant
C -2.31 -0.24 -1.68
C -1.12 -1.15 -1.40
C -0.31 -0.69 -0.23
O -1.06 -0.65 0.92
C 0.98 -0.33 -0.28
C 1.82 0.17 0.85
C 3.13 -0.61 0.98
O -0.70 2.73 -0.04
C -1.46 2.28 0.78
H -2.99 -0.22 -0.84
H -1.97 0.78 -1.87
H -2.85 -0.59 -2.56
H -0.46 -1.20 -2.26
H -1.48 -2.16 -1.19
H 1.46 -0.40 -1.25
H 1.28 0.11 1.80
H 2.04 1.23 0.70
H 2.94 -1.66 1.18
H 3.74 -0.21 1.78
H 3.70 -0.54 0.05
H -2.45 1.91 0.51
H -0.48 -0.47 1.66
H -1.18 2.22 1.85

Changing bonds at start, saddle and product (Å; atoms numbered as listed): C5–O8 1.42, 1.92, 3.49; C9–H22 1.09, 1.40, 3.05; O4–H22 2.84, 1.18, 0.96


CNNC(=O)O/C(C)=C\N → C/C(O)=C/N.CNN=C=O

21
reactant, positions in Å
C 2.57 0.71 -2.28
N 2.70 -0.11 -1.09
N 1.51 -0.73 -0.73
C 0.73 -0.13 0.22
O 1.06 0.74 0.98
O -0.51 -0.70 0.17
C -1.39 -0.34 1.19
C -1.08 -0.86 2.55
C -2.46 0.39 0.84
N -2.66 0.93 -0.43
H 3.55 1.09 -2.56
H 1.92 1.56 -2.05
H 2.15 0.16 -3.14
H 3.40 -0.82 -1.21
H 1.00 -1.23 -1.45
H -1.89 -0.62 3.24
H -0.15 -0.43 2.92
H -0.97 -1.95 2.52
H -3.19 0.64 1.59
H -3.63 0.97 -0.70
H -2.11 0.49 -1.14

21
transition state, 51.9 kcal/mol above the reactant
C 3.02 0.30 -2.12
N 2.83 -0.14 -0.74
N 1.45 -0.29 -0.46
C 0.84 0.72 0.10
O 0.88 1.77 0.62
O -0.65 -0.03 -0.20
C -1.46 -0.29 0.90
C -0.84 -1.00 2.05
C -2.72 0.17 0.84
N -3.22 0.95 -0.21
H 4.08 0.28 -2.34
H 2.67 1.33 -2.20
H 2.48 -0.32 -2.84
H 3.23 -1.07 -0.62
H 0.21 -0.76 -0.58
H -1.58 -1.15 2.83
H -0.01 -0.43 2.46
H -0.45 -1.98 1.74
H -3.38 -0.00 1.67
H -4.18 0.76 -0.43
H -2.64 0.94 -1.02

21
product, 20.0 kcal/mol relative to the reactant
C 2.46 0.49 -1.84
N 2.67 0.02 -0.46
N 1.98 0.89 0.44
C 2.48 1.87 0.97
O 2.80 2.84 1.54
O -0.69 0.14 -0.34
C -1.50 -0.52 0.55
C -0.91 -0.88 1.87
C -2.75 -0.81 0.17
N -3.32 -0.36 -1.04
H 2.89 -0.26 -2.50
H 2.99 1.43 -1.98
H 1.40 0.62 -2.08
H 2.18 -0.85 -0.36
H 0.08 0.49 0.13
H -1.64 -1.41 2.48
H -0.59 0.01 2.42
H -0.04 -1.53 1.75
H -3.41 -1.33 0.84
H -3.91 -1.05 -1.48
H -2.61 -0.05 -1.69

Changing bonds at start, saddle and product (Å; atoms numbered as listed): N3–H15 1.01, 1.33, 1.97; C4–O6 1.37, 1.70, 3.84; O6–H15 2.27, 1.19, 0.97